Calculated relative energies of isomers, kJ/mol (electronic energies, gas phase; best shapes found; from a machine-learned potential, ±3 kJ/mol)

isomer,energy
O[C@H]1N[C@@H](S)CC1=S,0
O[C@H]1[NH2+][C@@H]([S-])CC1=S,89
O[C@H]1N2[C@@H](S)C[C@]12S,141

---

isomer,energy
C[C@H]1CS[C@@H]2C(=S)SCC2=N1,0
C[C@H]1CS[C@H]2C(=S)SCC2=N1,1
CC1=NC(CS)=C(C=S)SC1,52
CC1CSC(=C=S)C(CS)=N1,96
C[C@H]1CS[C@]2(C=S)SCC2=N1,99
C[C@H]1CS[C@@H]2[C]SSCC2=N1,182

---

isomer,energy
CO[C@]1(N)CS[C@@H](S)C1,0
COC(C)(N)CSC=S,31
COC(N)(CS)CC=S,72
COC(N)(/C=C/S)CS,79

---

isomer,energy
C/C=C(/CC)N(C)C=S,0
C=N[C@H](S)[C@@H](C)/C=C/C,64
C/C=C1/[C@H](C)[C@@H](S)N1C,72
CCC1=[N+](C)[C@H]([S-])[C@H]1C,120

---

isomer,energy
CCCC(C)/C=N\C(C)=O,0
CCC/C(C)=C/N=C(/C)O,11
CCCC1(C)CN1C(C)=O,37
C=C(/C=N\C(C)O)CCC,84

---

isomer,energy
N=C1[C@H](Br)CCO[C@]1(O)F,0
N=C(C(=O)F)C(Br)CCO,20
N=C([C@H](O)F)[C@H](Br)CC=O,36
O/C(F)=C1\NOCCC1Br,216